Isomers by computed energy, eV (electronic energies, gas phase; best shapes found; machine-learned potential)

| isomer | energy |
|---|---|
| O=C1OCC2=C1CC=C2 | 0.00 |
| O=C1OCC2C=CC=C12 | 0.31 ± 0.02 |
| O=C1OCC2=CC=CC12 | 0.39 ± 0.02 |
| O=C1OCC12C=CC=C2 | 0.75 ± 0.02 |

---

| isomer | energy |
|---|---|
| CC(C)(CC(=S)Cl)N=N | 0.00 |
| CC1(C)CC([S-])(Cl)[NH+]=N1 | 0.15 ± 0.03 |
| CC(C)(/C=C(\S)Cl)N=N | 0.32 ± 0.03 |
| C=C(Cl)SNN=C(C)C | 0.43 ± 0.03 |

---

| isomer | energy |
|---|---|
| C#CC(N)(CC)CCC | 0.00 |
| C=C1NC1(CC)CCC | 0.13 ± 0.03 |
| C=C1[C@@H](C)[C@]1(N)CCC | 0.16 ± 0.03 |

---

| isomer | energy |
|---|---|
| C=C1C(=O)CCC1=S | 0.00 |
| S=C1CCC2=C1CO2 | 1.66 ± 0.02 |
| SC1=C2COC2=CC1 | 2.11 ± 0.02 |
| SC1=CCC2=C1CO2 | 2.35 ± 0.02 |

---

| isomer | energy |
|---|---|
| C[C@@]12CCO[C@@H](CC1)C2=S | 0.00 |
| CC1(CC=O)CCC=C1S | 0.01 ± 0.03 |
| CC1(CCO)CC=CC1=S | 0.05 ± 0.03 |
| C=C[C@]1(C)CC[C@H](O)C1=S | 0.29 ± 0.03 |
| CC12CCC=C1SOCC2 | 0.33 ± 0.03 |
| CC1=CCC(C=S)OCC1 | 0.84 ± 0.03 |

---

| isomer | energy |
|---|---|
| OC[C@@H](Cl)[C@@H]1CS1 | 0.00 |
| OC/C(Cl)=C/CS | 0.21 ± 0.02 |
| OC[C@@]1(Cl)C[C@@H]1S | 0.60 ± 0.02 |

---

| isomer | energy |
|---|---|
| CC(=N)CCN | 0.00 |
| C/N=C/CCN | 0.37 ± 0.02 |
| NC/C=C/CN | 0.47 ± 0.02 |
| NC[C@@H]1C[C@@H]1N | 0.69 ± 0.02 |
| NCCC1CN1 | 0.86 ± 0.02 |

---

| isomer | energy |
|---|---|
| CN1CCC(O)(F)C1(C)C | 0.00 |
| CCN(C)C(C)(C)C(=O)F | 0.11 ± 0.03 |
| CN(CCF)C(C)(C)C=O | 0.94 ± 0.03 |

---

| isomer | energy |
|---|---|
| C=C/C(C=N)=C\C | 0.00 |
| C/C=C1\C=NC1C | 0.42 ± 0.02 |
| C=CC1=CNC1C | 0.63 ± 0.02 |
| C/C=C1/C=[NH+][C-]1C | 2.19 ± 0.02 |
| C[C@@H]1N[C@@H]2CC=C12 | 2.20 ± 0.02 |

---

| isomer | energy |
|---|---|
| CNO/C(=C/CCO)C(C)=N | 0.00 |
| CNOC1=CCCONC1C | 1.40 ± 0.03 |
| CNOC1=CCC[NH+]([O-])C1C | 1.73 ± 0.03 |